Calculated reaction energies (gas phase, no zero-point energy; products apart; closed-shell steps only; ±0.6 kcal/mol)

# C/C(=C(/N)O)C(F)S

| product | reaction energy (kcal/mol) |
|---|---|
| C/C(=C\S)C(=N)O.F | -1.1 |
| C/C(=C\S)C(N)=O.F | -12.7 |
| C/C(=C\F)C(N)=O.S | -2.4 |
| CC(=C=O)C(F)S.N | 18.2 |

---

# CC/C(Cl)=C\N

| product | reaction energy (kcal/mol) |
|---|---|
| C/C=C(/Cl)C=N.[H][H] | 32.1 |
| CCC#CN.Cl | 33.7 |
| CC=C=CN.Cl | 31.8 |
| C.C=C(Cl)C=N | 17.3 |

---

# C=C1C=CC1(F)P

| product | reaction energy (kcal/mol) |
|---|---|
| C=C=C/C=C(/F)P | 3.6 |
| C=C1C=CC1=P.F | 6.6 |
| C[C@@]12C=C[C@]1(F)P2 | 6.9 |
| C=C1C[C@@H]2P[C@]12F | -2.1 |

---

# C[C@@H]1[C@@H](F)C[C@@H]1[C@@]1(C)CC1=O

| product | reaction energy (kcal/mol) |
|---|---|
| C=C(O)/C(C)=C1/C[C@H](F)[C@H]1C | -16.2 |
| C=C(O)/C(C)=C1\C[C@H](F)[C@H]1C | -16.5 |
| C/C=C(\F)CCC1(C)CC1=O | -5.5 |

---

# CC1=C(O)SC(CF)C=C1

| product | reaction energy (kcal/mol) |
|---|---|
| C/C(=C/C=C/CF)C(O)=S | 5.2 |
| CC(=C=O)/C=C\C(S)CF | 17.5 |
| CC1=CC=CSC1(O)CF | -0.3 |
| CC1=C[C@@H]2[C@@H](F)[C@@H]2S[C@H]1O | 16.0 |
| CC1=CCC(CF)SC1=O | -14.8 |

---

# [BH3-][N+]#CC1CCC1

| product | reaction energy (kcal/mol) |
|---|---|
| [BH2-]1[NH+]=C1C1CCC1 | 11.4 |
| BNC1=CCCC1 | -46.8 |